Addition, calculated barrier (gas phase, no zero-point energy; relative to separate molecules; closed-shell steps only; machine-learned potential)

(barrier; eV)
C=CO.CC(=O)OC(C)Cl | C=CO[C@](C)(O)O[C@H](C)Cl | 1.66 ± 0.03
ClC1=NCC=N1.O[C@H]1C[C@H]2ON12 | Cl[C@@]1(O[C@H]2C[C@H]3ON32)N=CCN1 | 1.78 ± 0.04
CC(=O)N=S.O=C/C=C/CS | O=C(CC(/C=C\O)CS)N=S | 1.88 ± 0.09
Br.Fc1ccc(CCCl)cc1 | FC1=CCC(Br)(CCCl)C=C1 | 1.89 ± 0.04
C=CCC(C)Cl.NO | CC(Cl)CCCNO | 2.32 ± 0.02